Partners for C/C=C/C1CC1: lowest computed barriers found (electronic energies, gas phase; relative to separate molecules; closed-shell steps only; from a machine-learned potential, ±0.6 kcal/mol)

| partner | products | barrier (kcal/mol) | reaction energy (kcal/mol) |
|---|---|---|---|
| dimethylborane | CB(C)C(C)CC1CC1 | 2.4 | -29.7 |
| phosphine | CCC(P)C1CC1 | 47.1 | -22.4 |
| hydroxylamine | CCC(ON)C1CC1 | 49.8 | -16.2 |
| dimethylamine | CC(CC1CC1)N(C)C | 50.2 | -17.2 |
| methylamine | CCC(NC)C1CC1 | 55.4 | -17.5 |
| ammonia | CC(N)CC1CC1 | 58.5 | -14.5 |
| silane | CCC([SiH3])C1CC1 | 60.0 | -26.4 |